Isomers by computed energy, kcal/mol (electronic energies, gas phase; best shapes found; machine-learned potential, ±2 kcal/mol)

O=NC(=O)C=C=NS < C#CN(S)C(=O)N=O < C=C=[N+]([S-])C(=O)N=O
0, 20, 32